Hydrogen shift, calculated reaction energy and barrier (gas phase, electronic energies; closed-shell steps only; machine-learned potential)

(reaction energy, barrier; kcal/mol)
CB1OCC=C(F)C1C>>C[BH-]1[O+]=CC=C(F)C1C  +34 ± 1  58 ± 1
CC1(N=S)CNNCN1>>CC1(N=S)CN[N-]C[NH2+]1  +31 ± 2  68 ± 2
O=C[C@@H]1CCN[C@H]1Cl>>O=C[C@@H]1[CH-]C[NH2+][C@H]1Cl  +75 ± 1  82 ± 1
N=C1NCC(O)N1>>N=C1[N-]C(O)C[NH2+]1  +31 ± 1  75 ± 1
CPN1CNC=N1>>CP[NH+]1CN=C[N-]1  +22 ± 1  56 ± 1
NSCCC1(Cl)CCNCC1>>NSCCC1(Cl)[CH-]C[NH2+]CC1  +71 ± 1  77 ± 1
N#C[C@@H]1CN[C@@H](O)C=N1>>N#C[C-]1C[NH2+]C(O)C=N1  +36 ± 1  59 ± 1
CC(S)=C=C=C1C=CC[SiH2]1>>CC(=[SH+])C#CC1=CCC[SiH-]1  +39 ± 2  68 ± 2
CC1=CC(C)=C2CC1CO2>>CC1=C[C@@H](C)[C@@H]2C=[O+][C-]1C2  +26 ± 2  75 ± 2
Cl[C@@H]1CO[C@H]1Br>>Cl[C-]1C[OH+]C1Br  +83 ± 1  88 ± 1
CC1C[SiH2]C(F)(F)N1>>CC1C[SiH-]C(F)(F)[NH2+]1  +50 ± 1  67 ± 1
C=C1CNN(CN)C(C)=C1Cl>>C=C1[CH-]N[NH+](CN)C(C)=C1Cl  +74 ± 1  76 ± 1